Easiest reactions found, calculated (gas phase, no zero-point energy; relative to separate molecules; products apart, ions in contact; closed-shell steps only; from a machine-learned potential, ±0.7 kcal/mol)

# C=C[C@]1(CC)CCC[C@@H]1N
1. C=CC(CC)CCCC=N; Ea = 93 kcal/mol, ΔE = +11 kcal/mol
2. C=CC(C=N)(CC)CCC; Ea = 97 kcal/mol, ΔE = +11 kcal/mol
# CCC#CNC.SC1=NC12CO2
1. CCC=C=[NH+]C.[S-]C1=NC12CO2; Ea = 2 kcal/mol, ΔE = 0 kcal/mol
2. CCC#CN(C)C1(S)N=C1CO; Ea = 25 kcal/mol, ΔE = -38 kcal/mol
3. CCC(=C=NC)N1[C@H](S)[C@]12CO2; Ea = 25 kcal/mol, ΔE = -33 kcal/mol
# C=C(C)CF.CN(C)C
1. CCC(C)(CF)N(C)C; Ea = 82 kcal/mol, ΔE = -21 kcal/mol
# Br.FCCc1ccccc1
1. FCCC1(Br)C=CC=CC1; Ea = 38 kcal/mol, ΔE = +13 kcal/mol
2. FCCC1=CC=CCC1Br; Ea = 40 kcal/mol, ΔE = +12 kcal/mol
3. FCC[C@@H]1C=C[C@@H](Br)C=C1; Ea = 40 kcal/mol, ΔE = +15 kcal/mol
4. FCCC1=CC=CC(Br)C1; Ea = 41 kcal/mol, ΔE = +12 kcal/mol
5. FCCC1=CC(Br)CC=C1; Ea = 41 kcal/mol, ΔE = +12 kcal/mol
6. FCC[C@H]1C=CC=C[C@@H]1Br; Ea = 43 kcal/mol, ΔE = +14 kcal/mol
7. FCCC1=CCC(Br)C=C1; Ea = 44 kcal/mol, ΔE = +13 kcal/mol
# CC1=C(O)C[C@H](O)[C@@H]1CS
1. C[C@@H]1[C@H]2CS[C@]1(O)C[C@@H]2O; Ea = 50 kcal/mol, ΔE = -9 kcal/mol
2. C[C@H]1C(=O)C[C@H](O)[C@@H]1CS; Ea = 70 kcal/mol, ΔE = -9 kcal/mol
3. C/C(=C\CS)C(O)CC=O; Ea = 76 kcal/mol, ΔE = +16 kcal/mol
4. C=S.CC1=C(O)CC(O)C1; Ea = 76 kcal/mol, ΔE = +30 kcal/mol
5. CC(=C=O)[C@@H](CS)[C@H](C)O; Ea = 86 kcal/mol, ΔE = +16 kcal/mol
6. C/C(O)=C(/C)C(C=O)CS; Ea = 90 kcal/mol, ΔE = +11 kcal/mol
# Br.CC(=O)OC(=O)COC(F)(F)F
1. CC(O)(Br)OC(=O)COC(F)(F)F; Ea = 27 kcal/mol, ΔE = -6 kcal/mol
2. CC(=O)Br.O=C(O)COC(F)(F)F; Ea = 30 kcal/mol, ΔE = -3 kcal/mol
# FB(F)F.OCCCF
1. F.OCCC(F)B(F)F; Ea = 69 kcal/mol, ΔE = +37 kcal/mol
# Cl.NCCF
1. Cl.N=CCF.[H][H]; Ea = 48 kcal/mol, ΔE = +32 kcal/mol
# CC(=O)OC(=O)CCCl.S
1. CC(=O)O.O=C(S)CCCl; Ea = 24 kcal/mol, ΔE = -5 kcal/mol
2. CC(=O)OC(O)(S)CCCl; Ea = 40 kcal/mol, ΔE = -6 kcal/mol
3. CC(=O)OC(=O)S.CCCl; Ea = 80 kcal/mol, ΔE = +2 kcal/mol
# Br.C#CCC(=O)OC(C)=O
1. C#CCC(=O)Br.CC(=O)O; Ea = 12 kcal/mol, ΔE = -3 kcal/mol
2. C#CCC(=O)OC(C)(O)Br; Ea = 20 kcal/mol, ΔE = -6 kcal/mol
3. C=C(Br)CC(=O)OC(C)=O; Ea = 38 kcal/mol, ΔE = -32 kcal/mol
# O=C1C=C(Br)C(=O)O1.[CH2-][S+](C)C
1. C[S+](C)CC1([O-])OC(=O)C=C1Br; Ea = -3 kcal/mol, ΔE = -23 kcal/mol
# CC(=O)NCF.CP(C)C
1. CP(C)CC(C)(O)NCF; Ea = 76 kcal/mol, ΔE = +2 kcal/mol
2. CC(=O)CP(C)C.NCF; Ea = 83 kcal/mol, ΔE = +9 kcal/mol
3. C.CC(=O)N(CF)P(C)C; Ea = 83 kcal/mol, ΔE = -5 kcal/mol